Computed reactant, transition state and product (gas phase, electronic energies; from a machine-learned potential, ±3 kJ/mol)

COC1=[S+]C[BH-](Cl)CO1 → COC1[O+]=C[BH-](Cl)CS1 (hydrogen shift)

Start (Å)
C 1.12 -0.14 -2.78
O 0.83 0.93 -1.85
C 0.46 0.59 -0.64
Cl -2.58 -0.22 0.26
O 0.45 -0.65 -0.38
C -0.01 -1.18 0.95
B -1.20 -0.28 1.56
C -0.65 1.21 1.82
S 0.14 1.93 0.36
H 1.96 -0.72 -2.42
H 1.36 0.37 -3.70
H 0.24 -0.77 -2.89
H -0.28 -2.19 0.70
H 0.89 -1.18 1.57
H -1.59 -0.77 2.58
H 0.08 1.26 2.63
H -1.46 1.91 2.03

Saddle point (Å), 256 kJ/mol above the start
C 1.23 -0.72 -2.36
O 0.89 0.55 -1.82
C 0.33 0.52 -0.59
Cl -2.69 -0.70 1.10
O 1.16 -0.13 0.39
C 0.02 -0.83 0.70
B -1.01 -0.15 1.68
C -0.77 1.46 1.63
S -0.34 2.07 -0.04
H 1.97 -1.22 -1.74
H 1.64 -0.53 -3.35
H 0.33 -1.34 -2.46
H -0.62 -0.19 -0.61
H -0.01 -1.85 0.31
H -0.74 -0.59 2.77
H 0.05 1.75 2.29
H -1.67 2.00 1.92

Product (Å), 82 kJ/mol from the start
C 0.77 -0.28 -2.82
O 1.03 0.66 -1.77
C 0.27 0.45 -0.67
Cl -1.90 -1.47 1.46
O 0.82 -0.80 -0.01
C 0.47 -1.04 1.19
B -0.55 -0.23 2.09
C -0.84 1.28 1.63
S 0.37 1.86 0.40
H 1.02 -1.29 -2.50
H 1.41 0.02 -3.64
H -0.28 -0.23 -3.12
H -0.77 0.17 -0.88
H 0.89 -1.99 1.52
H -0.36 -0.42 3.25
H -0.72 1.97 2.47
H -1.85 1.43 1.22

Changing bonds at start, saddle and product (Å; atoms numbered as listed): C6–H13 1.08, 1.59, 2.70; C3–H13 3.18, 1.18, 1.09